Computed reactions, easiest found (electronic energies, gas phase; products apart; closed-shell steps only)

Start: CC/N=C(\CO)C(C)O
1. C=C/C(CO)=N/CC.O; Ea = 71.6 ± 0.6 kcal/mol, ΔE = +15.8 ± 0.6 kcal/mol
Start: C=C=C(C)N(CS)SO
1. C=C[C-](C)N1CS[S+]1O; Ea = 27.0 ± 0.6 kcal/mol, ΔE = +8.3 ± 0.7 kcal/mol
2. C=C=C(C)[NH+](C[S-])SO; Ea = 46.8 ± 0.6 kcal/mol, ΔE = +31.5 ± 0.6 kcal/mol
3. CC1=C(C)N(SO)CS1; Ea = 55.7 ± 2.1 kcal/mol, ΔE = -32.9 ± 0.6 kcal/mol
Start: C=N[C@@]1(O)CO[Si@@H](C)C1
1. C=NC1=C[SiH](C)OC1.O; Ea = 60.4 ± 0.6 kcal/mol, ΔE = +12.4 ± 0.6 kcal/mol
2. C=NC1=CO[SiH](C)C1.O; Ea = 65.2 ± 0.6 kcal/mol, ΔE = +14.3 ± 0.6 kcal/mol
3. C=NC(=O)CO[SiH](C)C; Ea = 76.5 ± 0.6 kcal/mol, ΔE = -0.4 ± 0.6 kcal/mol
Start: C[C@@]1(O)C(O)=CCC[C@@H]1O
1. C[C@@]1(O)C(=O)CCC[C@@H]1O; Ea = 63.0 ± 0.4 kcal/mol, ΔE = -11.3 ± 0.4 kcal/mol
2. C=C1C(O)=CCCC1O.O; Ea = 73.1 ± 0.4 kcal/mol, ΔE = +16.8 ± 0.4 kcal/mol
3. C[C@]1(O)[C@@H]2CCC[C@@]1(O)O2; Ea = 73.7 ± 0.4 kcal/mol, ΔE = +10.3 ± 0.4 kcal/mol
4. CC1(O)C=CCC=C1O.O; Ea = 75.6 ± 0.4 kcal/mol, ΔE = +14.3 ± 0.4 kcal/mol
Start: CC1=C(O)C(=O)CCCS1
1. C=CCC(=O)C(O)C(C)=S; Ea = 63.6 ± 0.7 kcal/mol, ΔE = +24.2 ± 0.7 kcal/mol
2. CC1=C(O)C(O)=CCCS1; Ea = 68.3 ± 0.7 kcal/mol, ΔE = +16.1 ± 0.7 kcal/mol
3. CC(=C=O)SCCC[C]O; Ea = 80.1 ± 0.7 kcal/mol, ΔE = +77.2 ± 0.7 kcal/mol
4. C=C1SCCCC(O)=C1O; Ea = 85.6 ± 0.7 kcal/mol, ΔE = +18.5 ± 0.7 kcal/mol
Start: CCC[C@@H]1[C@H](C)[C@H]1B[SiH3]
1. CCCCC(C)/C=B/[SiH3]; Ea = 45.0 ± 0.8 kcal/mol, ΔE = +10.6 ± 0.6 kcal/mol
2. CCCC[C@H](C)[C@H]1B[SiH2]1; Ea = 64.2 ± 0.7 kcal/mol, ΔE = +10.4 ± 0.6 kcal/mol
3. CCC/C(=C/B[SiH3])CC; Ea = 68.2 ± 0.7 kcal/mol, ΔE = -6.1 ± 0.6 kcal/mol
4. C=CC(CB[SiH3])CCC; Ea = 73.2 ± 0.7 kcal/mol, ΔE = +4.4 ± 0.6 kcal/mol
Start: O/C(CF)=C1\CNS1
1. C=N.OC(=C=S)CF; Ea = 61.9 ± 2.1 kcal/mol, ΔE = +18.9 ± 0.6 kcal/mol
Start: C#CC(C)O/C=C\O
1. CC=C=CC(O)C=O; Ea = 32.8 ± 0.3 kcal/mol, ΔE = -20.8 ± 0.3 kcal/mol
2. C#CC=C.O=CCO; Ea = 40.0 ± 0.3 kcal/mol, ΔE = +6.1 ± 0.3 kcal/mol
3. C=C=CC.O=C=CO; Ea = 55.5 ± 0.3 kcal/mol, ΔE = +18.4 ± 0.3 kcal/mol